Easiest reactions found, calculated (gas phase, electronic energies; products apart)

C/N=C\C#COC

| product | barrier (kcal/mol) | reaction energy (kcal/mol) |
|---|---|---|
| C=NC=C=COC | 39.7 ± 0.5 | -5.2 ± 0.5 |


C[C@H](O)O[C@]1(C)CC[C@@H]1F

| product | barrier (kcal/mol) | reaction energy (kcal/mol) |
|---|---|---|
| CC=O.C[C@@]1(O)CC[C@@H]1F | 44.8 ± 0.7 | 11.1 ± 0.7 |
| C[C@H](O)O[C@@]1(C)C=CC1.F | 61.2 ± 0.7 | 18.2 ± 0.7 |
| C=CO.C[C@@]1(O)CC[C@@H]1F | 65.2 ± 0.7 | 20.4 ± 0.7 |
| C=C(C)OC(C)O.C=CF | 69.9 ± 2.1 | 20.1 ± 0.7 |
| C=C1CCC1F.CC(O)O | 72.6 ± 0.7 | 20.0 ± 0.7 |
| C.C[C@@]1(OC=O)CC[C@@H]1F | 88.5 ± 0.7 | 0.5 ± 0.7 |


CC1(Cl)CC(=O)N1

| product | barrier (kcal/mol) | reaction energy (kcal/mol) |
|---|---|---|
| CC1=NC(=O)C1.Cl | 38.6 ± 0.5 | 25.7 ± 0.5 |
| CC(=N)CC(=O)Cl | 39.1 ± 0.5 | 1.5 ± 0.5 |
| C=C1CC(=O)N1.Cl | 39.5 ± 0.5 | 20.4 ± 0.5 |
| CC1=CC(=O)N1.Cl | 42.9 ± 0.5 | 32.4 ± 0.5 |
| C=C(C)Cl.N=C=O | 51.3 ± 0.5 | 12.1 ± 0.5 |
| C=C=O.CC(=N)Cl | 54.7 ± 0.5 | 29.6 ± 0.5 |
| CC1(Cl)CC(O)=N1 | 64.2 ± 0.5 | 15.2 ± 0.5 |
| CC(C)(Cl)N=C=O | 98.7 ± 0.5 | -7.3 ± 0.5 |